Computed activation energies (gas phase, electronic energies; closed-shell steps only; from a machine-learned potential, ±0.6 kcal/mol)

reaction, barrier (kcal/mol)
CCCOC(=O)/C=C\c1cccs1>>CCCOC1=CC=C2SC=CC2O1  41.7
CCCOC(=O)/C=C\c1cccs1>>C=CC.O=C(O)/C=C\c1cccs1  57.0
N#CCCOC(=O)/C=C\F>>C=CC#N.O=C(O)/C=C\F  47.8
N#CCCOC(=O)/C=C\F>>N#CCC=O.O=C=CCF  66.3
N#CCCOC(=O)/C=C\F>>N=C=CCOC(=O)/C=C\F  92.0
N#CCCOC(=O)/C=C\F>>N#CC[C@@H]1OC(=O)C[C@@H]1F  98.9
COC(=O)/C=C\CCl>>CO.O=C=C/C=C/Cl  59.9
COC(=O)/C=C\CCl>>C=O.O[C]/C=C\CCl  102.1
C=CC(=O)OCCCl>>C=CC(=O)O.C=CCl  54.5
C=CC(=O)OCCCl>>C=COC(=O)C=C.Cl  66.7
C=CC(=O)OCCCl>>CC=C=O.O=CCCl  66.9
C=CC(=O)OCCCl>>O=C=CCOCCCl  69.6
C=CC(=O)OCCCl>>C=C=C=O.OCCCl  85.0